Isomers by computed energy, kcal/mol (electronic energies, gas phase; best shapes found; machine-learned potential, ±0.6 kcal/mol)

O=C(F)C1=CCCC1=O < C=C(C)C(=C=O)C(=O)F < C/C=C/C(=C=O)C(=O)F < O=C=C(C(=O)F)C1CC1 < O=C(F)[C@@H]1C(=O)[C@H]2C[C@@H]12
0.0, 16.5, 17.3, 26.0, 30.6

---

CC(=O)C(=O)CNC(=O)F < CC(=O)NCC(=O)C(=O)F < CC(=O)OCC(=O)C(=N)F < CC(=O)OC1(F)NCC1=O < CC(=O)OC(=O)CN[C]F < CC(=O)O[C@@]1(F)N2C[C@@]21O
0.0, 2.1, 15.0, 25.8, 39.7, 54.4

---

NCC/N=C/NN < NCC(N)/C=N\N < NCC(N)/C=N/N < N=C(CN)CNN < NC[C@@H]1N[C@@H]1NN < NNC1N[C-]1C[NH3+]
0.0, 0.1, 0.5, 4.4, 20.1, 84.4

---

CC1CN(CN)CCO1 < CC1CN(CCO)CN1 < C/C=C/N(CN)CCO
0.0, 2.8, 8.3

---

C/C=C/C1C=C(C)OC1 < C=C[C@@H]1OC[C@@H]1/C=C/C < C=C[C@@H]1[C@H](C=C)[C@@H]1CO < C=C=CC(/C=C/C)CO < C=C=C[C@@H]1CO[C@@H]1CC
0.0, 26.1, 27.4, 28.5, 37.0

---

COC1=N[C@H]2S[C@H]2C1 < COC12CC=CN1S2 < CO[C@@]12C[C@@H](C=N1)S2
0.0, 27.7, 28.6